C=C(C)CC(=O)F with 5 partners: lowest calculated barriers found (gas phase, no zero-point energy; relative to the pair in contact; products in contact; closed-shell steps only; from a machine-learned potential, ±3 kJ/mol)

barrier and reaction energy in kJ/mol
acetaldehyde enolate → C=C(C)/C=C(\[O-])F.C=CO   13   -27
tert-butyl cation → C=C(C)CC#[O+].CC(C)(C)F   14   -16
nitronium → C=C(CO[NH+]=O)CC(=O)F   81   -95
bromide → C=C(C)/C=C(\O)F.[Br-]   132   61
chloride → C=C(C)CCl.[C-]#[O+].[F-]   251   176